Isomers, calculated energies in kcal/mol (electronic energies, gas phase; best shapes found)

C=CN(N)[SiH3] < N/N=C\C[SiH3] < N/[NH+]=C\C[SiH2-]
0.0, 3.7 ± 0.3, 39.6 ± 0.4

COP1CC(C)CC(=S)O1 < COP1CC(C)C=C(S)O1 < COP(O)CC(C)C=C=S < COPC/C(C)=C\C(=O)S < CO/P=C/C(C)/C=C(\O)S
0.0, 10.4 ± 0.7, 21.7 ± 0.7, 26.3 ± 0.7, 45.6 ± 0.7

CC(=O)CC(=O)/C=C(/C)[O-] < CC(=O)C/C(C=O)=C(/C)[O-] < C=C([O-])CC(=O)CC(C)=O < CC(=O)CC(O)=C=C(C)[O-]
0.0, 0.9 ± 0.4, 19.0 ± 0.4, 41.7 ± 0.4